Easiest reactions found, calculated (gas phase, no zero-point energy; reactants and products apart; closed-shell steps only)

Start: S=C1CC(Br)=N1
  C=C(Br)N=C=S   barrier 26.0 ± 0.5 kcal/mol; ΔE -20.2 ± 0.4 kcal/mol  (ring opening)
  BrC1=NS[C]C1   barrier 49.9 ± 0.4 kcal/mol; ΔE 18.7 ± 0.4 kcal/mol  ([1,2] shift of a group)
  BrSC12CC1=N2   barrier 77.9 ± 0.6 kcal/mol; ΔE 49.2 ± 0.5 kcal/mol


Start: BrC1CC[SiH2]1.N=C=NN=O
  N=C=N[Si@@H]1CC[C@H]1Br.N=O   barrier 14.3 ± 0.7 kcal/mol; ΔE -36.7 ± 2.1 kcal/mol
  O=N/N=C/N[Si@@H]1CC[C@H]1Br   barrier 22.0 ± 0.8 kcal/mol; ΔE -55.0 ± 0.7 kcal/mol  (addition)
  N=C/N=N\O[Si@@H]1CC[C@H]1Br   barrier 22.1 ± 0.7 kcal/mol; ΔE -53.7 ± 0.7 kcal/mol  (addition)
  N=C=N[SiH2]CCC(Br)N=O   barrier 23.7 ± 0.7 kcal/mol; ΔE -56.6 ± 0.7 kcal/mol
  N=C=N.O=N[Si@@H]1CC[C@H]1Br   barrier 37.5 ± 0.7 kcal/mol; ΔE -15.8 ± 2.1 kcal/mol


Start: OC/C=C\[C@@H]1C[C@H]1F
  OCC/C=C\C=C\F   barrier 57.2 ± 2.1 kcal/mol; ΔE -12.5 ± 0.6 kcal/mol


Start: C=C[C@@H]1C[C@H]1C(C)(C)C
  C/C=C\C=C\C(C)(C)C   barrier 61.4 ± 0.4 kcal/mol; ΔE -10.6 ± 0.4 kcal/mol
  C=C(/C=C\C)C(C)(C)C   barrier 62.8 ± 0.4 kcal/mol; ΔE -6.7 ± 0.4 kcal/mol
  C=CC(=C)CC(C)(C)C   barrier 77.0 ± 2.0 kcal/mol; ΔE -8.0 ± 0.4 kcal/mol


Start: C/N=C(\F)C(=S)CO
  CN[C@@]1(F)S[C@]12CO2   barrier 42.3 ± 0.6 kcal/mol; ΔE 29.0 ± 0.6 kcal/mol
  C/N=C1\OCC1=S.F   barrier 45.5 ± 0.6 kcal/mol; ΔE 20.5 ± 0.6 kcal/mol  (loss of hydrogen fluoride)
  CNC1(F)OCC1=S   barrier 45.8 ± 0.6 kcal/mol; ΔE 11.8 ± 0.6 kcal/mol
  C=O.CNC(F)=C=S   barrier 52.8 ± 2.1 kcal/mol; ΔE 46.2 ± 0.6 kcal/mol  (loss of formaldehyde)
  C/N=C(\F)C1(S)CO1   barrier 53.9 ± 0.6 kcal/mol; ΔE 16.1 ± 0.6 kcal/mol
  C=N/C(F)=C(/S)CO   barrier 67.8 ± 0.6 kcal/mol; ΔE 6.8 ± 0.6 kcal/mol  ([1,5] hydrogen shift)
  C/N=C(\F)C=S.C=O   barrier 85.5 ± 2.1 kcal/mol; ΔE 24.1 ± 0.6 kcal/mol  (loss of formaldehyde)


Start: BrC1=C[C@@H]2C[C@H]12
  BrC1=CCC=C1   barrier 29.6 ± 2.1 kcal/mol; ΔE -44.9 ± 0.4 kcal/mol  (ring opening)
  C=C1C=CC1Br   barrier 63.3 ± 2.0 kcal/mol; ΔE -18.1 ± 0.4 kcal/mol
  C=C1C=C(Br)C1   barrier 63.9 ± 2.1 kcal/mol; ΔE -18.6 ± 0.4 kcal/mol


Start: O=[N+]=C=[B-](O)O
  O=BO.[C-]#[N+]O   barrier 49.3 ± 0.5 kcal/mol; ΔE 54.7 ± 0.4 kcal/mol
  O/N=C1\OB1O   barrier 49.4 ± 0.5 kcal/mol; ΔE 41.7 ± 0.4 kcal/mol
  [C-]#[N+]OB(O)O   barrier 55.8 ± 0.4 kcal/mol; ΔE 3.9 ± 0.4 kcal/mol  ([1,3] shift of a group)
  C#[N+][O-].O=BO   barrier 67.5 ± 0.4 kcal/mol; ΔE 40.0 ± 0.4 kcal/mol


Start: C=CC[C@@H]1C[C@H]1/C=C/CN
  C=CCCC(=C)/C=C/CN   barrier 70.0 ± 2.1 kcal/mol; ΔE -9.5 ± 0.7 kcal/mol
  C=CCC(C)/C=C/C=C\N   barrier 84.7 ± 0.7 kcal/mol; ΔE -15.8 ± 0.7 kcal/mol
  C=CC[C@@H]1C[C@H]1C=C.C=N   barrier 105.2 ± 0.7 kcal/mol; ΔE 21.6 ± 0.7 kcal/mol